[1,5] hydrogen shift: 10 computed examples (electronic energies, gas phase; closed-shell steps only; machine-learned potential)

(barrier, reaction energy; kJ/mol)
- C=C/C=C(/CO)N[SiH2]C → C/C=C\C(CO)=N\[SiH2]C: 137 ± 3, +19 ± 3
- N=CC=C=CNS → N/C=C\C#CNS: 162 ± 2, +6 ± 2
- C#C/C=C1/CCN1 → C=C=CC1=NCC1: 170 ± 2, -12 ± 2
- CCC(=S)C#CCN → CCC(S)=C=C=CN: 204 ± 2, +23 ± 2
- C/C=C(C)\C(O)=C(\C)CO → CC/C(C)=C(O)\C(C)=C/O: 206 ± 2, -19 ± 2
- CC1=CCNC=C1C → CC1=C(C)CNC=C1: 221 ± 2, -2 ± 2
- C=C1CCNC(N)=C1Cl → CC1=C(Cl)C(N)=NCC1: 296 ± 3, -26 ± 3
- CC1OCC=C(F)C1=O → CC1OC=CC(F)=C1O: 347 ± 3, +24 ± 3
- O=C=CC1=CCC1 → O=C/C=C1/C=CC1: 348 ± 1, +1 ± 1
- CC=C=N/C=C(\C)O → CC#C/N=C/C(C)O: 367 ± 3, +43 ± 2